Lowest calculated barriers found (gas phase, electronic energies; reactants and products apart; closed-shell steps only; from a machine-learned potential)

Reactions of C=C1[C@H]2O[C@@H]12.O=NC(=S)SS
  SSC1=NOC[C@]2(S1)[C@@H]1O[C@@H]12   barrier 14.3 ± 2.2 kcal/mol, ΔE = -55.1 ± 2.1 kcal/mol

Reactions of CNC1(C)SCCN1O
  C/N=C(\C)N(O)CCS   barrier 22.8 ± 0.7 kcal/mol, ΔE = +5.6 ± 0.7 kcal/mol
  CNC(C)(O)N1CCS1   barrier 50.1 ± 0.7 kcal/mol, ΔE = -9.6 ± 0.6 kcal/mol

Reactions of C=C=C(F)/C(O)=N/C1(N)CO1
  C=C=C(F)/C(O)=N/C(=N)CO   barrier 32.7 ± 0.8 kcal/mol, ΔE = -21.8 ± 0.8 kcal/mol

Reactions of C=NC(CCC)C(C)=O
  C#N.CCC/C=C(/C)O   barrier 52.5 ± 0.7 kcal/mol, ΔE = +12.1 ± 0.6 kcal/mol
  CCCC1=NCOC1C   barrier 55.0 ± 0.6 kcal/mol, ΔE = -7.0 ± 0.6 kcal/mol
  C/N=C\C(C)=O.C=CC   barrier 56.9 ± 0.6 kcal/mol, ΔE = +28.4 ± 0.6 kcal/mol
  C=C=O.CCC/C=N/C   barrier 69.6 ± 0.6 kcal/mol, ΔE = +25.5 ± 0.6 kcal/mol
  CCCC1=C(C)OCN1   barrier 74.0 ± 0.6 kcal/mol, ΔE = +1.3 ± 0.6 kcal/mol
  C=C=O.C=NCCCC   barrier 89.7 ± 0.6 kcal/mol, ΔE = +29.0 ± 0.6 kcal/mol
  CC(=O)[C@@H]1C[C@H](C)CN1   barrier 91.6 ± 0.6 kcal/mol, ΔE = -14.1 ± 0.6 kcal/mol

Reactions of CCN(CF)C(N)C1=CC1
  C=C.NC(NCF)C1=CC1   barrier 76.7 ± 0.7 kcal/mol, ΔE = +20.3 ± 0.7 kcal/mol

Reactions of CC1=NC2(C1)ONC(=O)O2
  C=C(C)/N=c1/o[nH]c(=O)o1   barrier 36.2 ± 0.7 kcal/mol, ΔE = -4.3 ± 0.7 kcal/mol
  CC(=N)CC(=O)ON=C=O   barrier 48.8 ± 0.7 kcal/mol, ΔE = -6.0 ± 0.7 kcal/mol
  C=C1CC(ONC(=O)O)=N1   barrier 58.8 ± 0.7 kcal/mol, ΔE = +11.3 ± 0.7 kcal/mol
  C=C1ONC(=O)O1.CC#N   barrier 61.1 ± 0.7 kcal/mol, ΔE = +4.6 ± 0.7 kcal/mol
  CC1=NC2(C1)ON=C(O)O2   barrier 62.4 ± 0.7 kcal/mol, ΔE = +10.2 ± 0.7 kcal/mol

Reactions of CN(O)CC(=O)SCCCCl
  C/N=C/C(=O)SCCCCl.O   barrier 56.9 ± 0.8 kcal/mol, ΔE = -22.6 ± 0.8 kcal/mol
  C=NCC(=O)SCCCCl.O   barrier 63.5 ± 0.8 kcal/mol, ΔE = -20.4 ± 0.8 kcal/mol
  C=CCSC(=O)CN(C)O.Cl   barrier 63.7 ± 0.8 kcal/mol, ΔE = +19.6 ± 0.8 kcal/mol
  CN(O)/C=C(/O)SCCCCl   barrier 72.4 ± 0.8 kcal/mol, ΔE = +20.2 ± 0.8 kcal/mol

Reactions of CC(C)C(N)C(C)C
  C[C-](C)C([NH3+])C(C)C   barrier 75.5 ± 0.6 kcal/mol, ΔE = +75.0 ± 0.6 kcal/mol
  CC(C)=CC(C)C.N   barrier 75.8 ± 0.6 kcal/mol, ΔE = +12.1 ± 0.6 kcal/mol
  CC(C)C(=N)C(C)C.[H][H]   barrier 98.9 ± 0.6 kcal/mol, ΔE = +26.7 ± 0.6 kcal/mol
  C.CCC(=N)C(C)C   barrier 105.7 ± 2.1 kcal/mol, ΔE = +11.3 ± 0.6 kcal/mol
  CC(C)C(C)(C)CN   barrier 120.8 ± 2.1 kcal/mol, ΔE = +1.6 ± 0.6 kcal/mol